Calculated relative energies of isomers, kJ/mol (gas phase, electronic energies; best shapes found)

| isomer | energy |
|---|---|
| C=C1C=C(O)C=NCC1 | 0 |
| OC1=CC2(CC2)CN=C1 | 31 ± 3 |
| O=C1C=C2CCN(C1)C2 | 99 ± 3 |
| OC1=CN2CCC(=C1)C2 | 156 ± 3 |
| OC1=CC2=CN(CC2)C1 | 239 ± 3 |
| OC1C=C2[CH-][N+](=C1)CC2 | 420 ± 9 |

| isomer | energy |
|---|---|
| O=C1O[B-](O)(S)C=[N+]1O | 0 |
| O=C1OB(S)C(O)N1O | 54 ± 3 |
| O=CB(S)OC(=O)NO | 106 ± 3 |
| O=C(OB=S)N(O)CO | 113 ± 3 |
| O=CB(S)O/C(O)=N/O | 143 ± 3 |
| O=C1O[B-]2(S)OC2[NH+]1O | 157 ± 3 |

| isomer | energy |
|---|---|
| CC1N=C(Br)C1=O | 0 |
| C/C=N/C(Br)=C=O | 13 ± 2 |
| CC1=NC(Br)=C1O | 172 ± 2 |

| isomer | energy |
|---|---|
| C[C@@H]1CCO[C@]1(C)S | 0 |
| C[C@H]1OCC[C@@]1(C)S | 13 ± 2 |
| C[C@H]1[C@@H](C)OC[C@H]1S | 21 ± 2 |
| C=C[C@@](C)(S)[C@@H](C)O | 54 ± 2 |
| C=CC(C)(S)CCO | 68 ± 2 |
| CCOC(C)C(C)=S | 73 ± 2 |
| CCOCCC(C)=S | 77 ± 2 |

| isomer | energy |
|---|---|
| CC1(S)NNCOC1=S | 0 |
| C/C(=[NH+]/NCO)C(=S)[S-] | 18 ± 3 |
| C[C@]12NNCO[C@@]1(S)S2 | 34 ± 3 |
| CC1([S-])[NH2+]NCOC1=S | 87 ± 3 |
| CC1(S)[NH2+]N[CH-]OC1=S | 281 ± 3 |

| isomer | energy |
|---|---|
| OC/C=C/C#[N+][S-] | 0 |
| OC/C=C\C#[N+][S-] | 2 ± 9 |
| OCC1=CC/1=N/S | 142 ± 9 |
| S/N=C1/[C@@H]2CO[C@H]12 | 174 ± 9 |
| OCC1C=C1N=S | 209 ± 9 |